Isomers, calculated energies in eV (gas phase, no zero-point energy; best shapes found; from a machine-learned potential)

C/C=C(/C)C(=O)C(C)Cl  0.00
C=C(Cl)C(O)/C(C)=C\C  0.62 ± 0.03
C=C(Cl)[C@H]1O[C@]1(C)CC  0.88 ± 0.03

---

CC/N=C\C(=O)N(C)[SiH3]  0.00
CCN=C=C(O)N(C)[SiH3]  1.59 ± 0.03
CCN=C=C([O-])[NH+](C)[SiH3]  2.60 ± 0.03

---

C=C(N)/N=C(/C)O  0.00
C=C(N)/N=C(\C)O  0.02 ± 0.02
CC(O)/N=C1/CN1  1.68 ± 0.02
C=[NH+]/[C-]=N\C(C)O  3.16 ± 0.02

---

C=CC[C+](C)c1ccccc1  0.00
[CH2+]/C=C(\C)Cc1ccccc1  0.15 ± 0.02
C=CCC[CH+]c1ccccc1  0.26 ± 0.02
[CH2+]/C=C/C(C)c1ccccc1  0.27 ± 0.02
C=C[C@H]1[C@H](C)C12C=C[CH+]C=C2  0.35 ± 0.02

---

C=CC(C)C=O  0.00
C=CO/C=C/C  0.67 ± 0.01
C=C[C@H]1O[C@H]1C  0.81 ± 0.01
C[C@H]1C[C@H]2O[C@@H]12  1.16 ± 0.01
C[C@H]1C[C@@H]2O[C@H]12  1.17 ± 0.01

---

C[C+]1CCCC1C  0.00
C[C+](C)C1CCC1  0.76 ± 0.01
C[C+](C)CC1CC1  1.07 ± 0.01
CC(C)[C+]1CCC1  1.16 ± 0.01
[CH2+]CCC=C(C)C  1.70 ± 0.01
CC(C)C1[CH+]CC1  1.73 ± 0.01